Isomers, calculated energies in kJ/mol (electronic energies, gas phase; best shapes found; ±2 kJ/mol)

isomer,energy
C=CN=C=O,0
O=C1C=CN1,106
C=NC=C=O,119
O=C1C2CN12,198
O=C=C1CN1,227
[CH]N1CC1=O,388

isomer,energy
C=C1C=CC(C)=CN1,0
C=C1CC=C(C)C=N1,34
C=C1C=N[C@@]2(C)C[C@@H]12,75
CC1=CN=C2CC1C2,287

isomer,energy
C1CC2CSCOP2N1,0
C=NP1OCSCC1C,76
C/C=C\SCO/P=N\C,137
C=CCSCO/P=N\C,140
C=CCSCO/P=N/C,142
C=NP(OCS)C(=C)C,148
C=N/P=C(\C)CSCO,197

isomer,energy
C=CN(C)N=C(C)C,0
C=CN(C)NC(=C)C,31
C=C(C)N1C(C)N1C,56

isomer,energy
C=C(C#N)C(=S)Cl,0
C=C=C(Cl)SC#N,109
S=C=NCC#CCl,112
C=C=C(Cl)C1=NS1,224

isomer,energy
CN(C)C1=C(O)CC[SiH2]1,0
C[NH+](C)C1=C([O-])CC[SiH2]1,42
CC[SiH2]C(=C=O)N(C)C,68
C/C=C(/O)C(=[SiH2])N(C)C,186
CN(C)/C=C(\O)CC=[SiH2],195